Computed reactions, easiest found (electronic energies, gas phase; products apart; closed-shell steps only; machine-learned potential)

Reactant: CCC(C)(OC)C(C)(C)O
Product: C/C=C(/C)C(C)(C)O.CO
Barrier: 300 ± 2 kJ/mol
Reaction energy: 81 ± 2 kJ/mol

Reactant: CCC(C)(OC)C(C)(C)O
Product: C=C(C)C(C)(CC)OC.O
Barrier: 301 ± 2 kJ/mol
Reaction energy: 58 ± 2 kJ/mol

Reactant: CCC(C)(OC)C(C)(C)O
Product: C=O.CCC(C)C(C)(C)O
Barrier: 375 ± 9 kJ/mol
Reaction energy: 47 ± 2 kJ/mol

Reactant: CCC(C)(OC)C(C)(C)O
Product: C.CCC(C)(OC)C(C)=O
Barrier: 382 ± 2 kJ/mol
Reaction energy: 24 ± 2 kJ/mol

Reactant: CCC(C)(OC)C(C)(C)O
Product: C.C/C=C(\OC)C(C)(C)O
Barrier: 477 ± 2 kJ/mol
Reaction energy: 78 ± 2 kJ/mol

Reactant: C=C=C(F)/C(F)=C1/S[C@H]2C[C@@H]12
Product: C=C1C(F)=C(F)[C-]2[S+]=CCC12
Barrier: 135 ± 3 kJ/mol
Reaction energy: -101 ± 9 kJ/mol